Computed barriers for different R in [R]C(Cl)C[O-] (loss of chloride) (gas phase, no zero-point energy; products in contact; lowest routes found; machine-learned potential)

R = chloromethyl: [O-]CC(Cl)CCl → O=CCCCl.[Cl-]

| R | barrier (kcal/mol) | reaction energy (kcal/mol) |
|---|---|---|
| fluoro | 22.1 ± 0.3 | -40.6 ± 0.3 |
| cyclopropyl | 21.5 ± 0.5 | -43.6 ± 0.5 |
| chloromethyl | 19.9 ± 0.4 | -40.5 ± 0.4 |
| vinyl | 19.3 ± 0.4 | -43.0 ± 0.4 |
| aminomethyl | 22.3 ± 0.4 | -43.3 ± 0.4 |
| cyanomethyl | 21.5 ± 0.5 | -39.2 ± 0.5 |
| methoxymethyl | 21.4 ± 0.5 | -42.6 ± 0.5 |
| trimethylsilyl | 23.6 ± 0.6 | -55.8 ± 0.6 |
| 4-cyanophenyl | 21.5 ± 0.8 | -42.3 ± 0.8 |
| hydroxymethyl | 36.9 ± 0.4 | -31.8 ± 0.4 |
| 4-aminophenyl | 20.2 ± 0.8 | -44.5 ± 0.8 |
| trifluoromethoxy | 23.1 ± 0.6 | -40.8 ± 0.7 |
| 4-pyridyl | 21.0 ± 0.7 | -43.0 ± 0.7 |